[1,5] hydrogen shift, calculated barrier and reaction energy (gas phase, electronic energies; closed-shell steps only; machine-learned potential, ±2 kJ/mol)

barrier, reaction energy in kJ/mol
CCSC(CN)=C(C)C | [CH2-]/C(C)=C(\C[NH3+])SCC | 199 | 196
C=C=C1C=NCC1Br | C#CC1=CNCC1Br | 388 | 16
C/C=C(/NC)C(=O)COC | C=C/C(NC)=C(\O)COC | 154 | 38
C/C=C(\C=O)OC(C)F | C=C/C(=C\O)OC(C)F | 151 | 40
CC1=NC(C)C=C1O | Cc1cc(O)c(C)[nH]1 | 156 | -31
C/C(O)=[O+]/COc1ccccc1 | CC(=O)OC[OH+]c1ccccc1 | 33 | 32
C=C=C1C=NCC1Br | C=CC1=CN=CC1Br | 318 | -54
SCC1CC=NC=N1 | SCC1=NC=NCC1 | 175 | -12
C[C@H]1N=C(F)N=C[C@@]1(N)Br | CC1=NC(F)=NCC1(N)Br | 183 | -19
c1coc(C2COCO2)c1 | C1=C/C(=C2/COCO2)OC1 | 344 | 61